Loss of hydrogen fluoride, calculated (gas phase, electronic energies; products apart; closed-shell steps only; machine-learned potential, ±0.6 kcal/mol)

barrier, reaction energy in kcal/mol
C=N[C@@](F)(CC)[C@H](N)Br | C=N/C(CC)=C(\N)Br.F | 47.2 | 12.4
CCC(C)(O)F | C/C=C(/C)O.F | 54.7 | 20.1
CC(F)(C=C=N)C(=O)F | C=C(C=C=N)C(=O)F.F | 55.7 | 7.9
CC1=CC(C(=O)F)CS1 | CC1=CC(=C=O)CS1.F | 61.9 | 31.0
N/C(=N/[C@@H](Br)CF)[C@H](N)O | C=C(Br)/N=C(/N)C(N)O.F | 69.1 | 10.6
CCC(C)(N)/C(F)=C\F | CCC(C)(N)C#CF.F | 85.2 | 35.9